Partners for CC(=O)NCS(=O)(=O)Cl: lowest computed barriers found (gas phase, no zero-point energy; reactants and products apart; closed-shell steps only; ±0.8 kcal/mol)

barrier and reaction energy in kcal/mol
formonitrile oxide → CC(=O)N(/C=N\O)CS(=O)(=O)Cl   26   -26
hydroxylamine → CC(=O)NO.NCS(=O)(=O)Cl   48   -1
hydrogen sulfide → CC(O)(S)NCS(=O)(=O)Cl   34   +7
2-methoxybutadiene → COC1=CCOS(=O)(Cl)(CNC(C)=O)C1   53   +34
formaldehyde oxide → CC1(NCS(=O)(=O)Cl)OCOO1   -2   -39